Lowest calculated barriers found (electronic energies, gas phase; products apart; ±0.6 kcal/mol)

ClC1(Cl)OCN=C(Br)S1
→ C=NC(=S)Br.O=C(Cl)Cl: barrier 30.4 kcal/mol   ΔE = 13.7 kcal/mol  (retro-[4+2] cycloaddition)
→ Cl[C-]1OCN=C(Br)[S+]1Cl: barrier 39.3 kcal/mol   ΔE = 35.2 kcal/mol  ([1,2] shift of a group)
→ ClC1(Cl)OCN=C1SBr: barrier 53.5 kcal/mol   ΔE = -4.2 kcal/mol